[1,3] hydrogen shift, calculated barrier (electronic energies, gas phase; closed-shell steps only; ±0.6 kcal/mol)

barrier in kcal/mol
O=C(CO)NCCF → O/C=C(/O)NCCF: 70
O=C1NC(=O)C(CF)N1 → O=C1N=C(O)C(CF)N1: 58
CCCNC(=O)CS → CCC/N=C(/O)CS: 48
CN(C)C1NC(=O)NC1=O → C[NH+](C)C1N=C([O-])NC1=O: 44